Computed reactions and their energies (gas phase, electronic energies; relative to separate molecules; products apart, ions in contact; closed-shell steps only; machine-learned potential, ±0.6 kcal/mol)

# CC#C/C(NC)=C(/C)N

| product | reaction energy (kcal/mol) | kind |
|---|---|---|
| CC=C=C(NC)C(C)=N | -3.7 | [1,5] hydrogen shift |
| C=N.CC=C=C=C(C)N | +30.1 |  |
| C=C=C=C(NC)C(C)N | +11.0 | [1,5] hydrogen shift |
| C=C([NH3+])[C-](C#CC)NC | +53.5 | [1,3] hydrogen shift |

# C=[N+](CCC#N)C(C)=O

| product | reaction energy (kcal/mol) | kind |
|---|---|---|
| CC(=O)[NH+]1CC=C=NC1 | +45.4 |  |
| CC(=O)N1C=[N+]=CCC1 | -10.6 |  |
| C=[N+](CC=C=N)C(C)=O | +19.9 |  |
| C=C[N+](=C)C(C)=O.[C-]#[NH+] | +34.4 |  |

# C/C(Cl)=C(\N)Br.FCC#CON1OO1

| product | reaction energy (kcal/mol) | kind |
|---|---|---|
| CC(Cl)(C(=N)Br)/C(=C/ON1OO1)CF | -54.8 | addition |